Easiest calculated reactions found for CC/C=C/C(=O)OC, by partner (electronic energies, gas phase; reactants and products apart; from a machine-learned potential)

| partner | products | barrier (kcal/mol) | reaction energy (kcal/mol) |
|---|---|---|---|
| hydrogen chloride | CC/C=C/C(O)(Cl)OC | 21.7 ± 0.6 | 10.1 ± 0.6 |
| hydroxylamine | CC/C=C/C(O)(OC)ON | 40.0 ± 0.7 | 2.4 ± 0.7 |
| nitrone | CC[C@@H]1ON(C)C[C@H]1C(=O)OC | 9.7 ± 0.8 | -30.9 ± 0.9 |
| formic acid | CCC(CC(=O)OC)OC=O | 29.9 ± 0.5 | -14.4 ± 0.4 |
| silane | CCC/C=C(/OC)O[SiH3] | 33.8 ± 0.6 | -24.3 ± 0.6 |
| hydrogen cyanide | C/C=C/C(C=N)C(=O)OC | 35.2 ± 0.7 | -5.8 ± 0.7 |
| pyridine | CCC(/C=C(\O)OC)c1ccncc1 | 52.4 ± 1.0 | 1.7 ± 1.0 |
| phosphine | CCC(P)CC(=O)OC | 42.6 ± 0.6 | -21.6 ± 0.6 |
| hydrogen bromide | CC/C=C/C(=O)Br.CO | 27.6 ± 0.6 | 11.9 ± 0.7 |
| phosphaethene | CCC1C=C(OC)OPC1 | 19.5 ± 0.7 | -25.3 ± 0.7 |